[1,5] hydrogen shift, calculated (gas phase, electronic energies; closed-shell steps only)

(reaction energy, barrier; eV)
CC(=O)C(=O)/C(OP)=C(/C)Cl>>C=C(Cl)/C(OP)=C(/O)C(C)=O  0.13 ± 0.03  3.27 ± 0.03
C/C(C#CF)=N/S>>CC(=C=CF)N=S  0.60 ± 0.02  0.78 ± 0.02
CC(=S)/C=C(/C)O>>CC(=O)/C=C(/C)S  0.08 ± 0.02  0.23 ± 0.02
C=C=C=C(Cl)NC>>CC#C/C(Cl)=N/C  -0.65 ± 0.02  1.92 ± 0.02
CCC1=C(O)CC=C1>>CCC1=CC=CC1O  0.25 ± 0.01  1.53 ± 0.01
CC(=N/N)/C(N)=C(/C)Br>>C/C(N=N)=C(\N)C(C)Br  0.13 ± 0.03  1.25 ± 0.03
C=CC1=C(C)CO1>>C=C1CO/C1=C/C  -0.09 ± 0.01  1.85 ± 0.01
C/C=C1\C=CCC(N)O1>>C=CC1=CCCC(N)O1  -0.02 ± 0.03  3.58 ± 0.03
C/C(O)=C/C(=O)Cl>>CC(=O)/C=C(\O)Cl  0.34 ± 0.02  0.37 ± 0.02
C=C1OCNC(=C=C=S)C1=O>>C=C1OC=[NH+]C(C#C[S-])=C1O  0.60 ± 0.04  3.40 ± 0.10